[1,3] shift of a group, calculated (electronic energies, gas phase; closed-shell steps only; machine-learned potential)

barrier, reaction energy in kcal/mol
CC/C=C/OCOC>>CCC(C=O)COC  61 ± 1  -12 ± 1
FC1=C2CCC(C2)N1>>N=C(F)[C@@]12CC[C@@H]1C2  45 ± 2  -29 ± 1
CO/C=C\c1ccncc1>>CC(C=O)c1ccncc1  76 ± 1  -16 ± 1
CSN(C)C(C)=O>>C/N=C(\C)OSC  48 ± 1  23 ± 1
CSC(F)N=C=O>>CS/C=N/C(=O)F  35 ± 1  -5 ± 1
CO/C=C/C(F)(F)F>>CC(C=O)C(F)(F)F  76 ± 1  -17 ± 1
C=COCCl>>O=CCCCl  75 ± 2  -18 ± 1
CO/C=C/COC>>COCC(C)C=O  76 ± 1  -19 ± 1
O=C1NC1CF>>N=C1OC1CF  39 ± 1  6 ± 1
CO/C=C/F>>CC(F)C=O  74 ± 2  -24 ± 1
CO/C=C/[Si](C)(C)C>>CC(C=O)[Si](C)(C)C  75 ± 1  -17 ± 1
OC/C=C\OC[SiH3]>>O=CC(CO)C[SiH3]  71 ± 2  -24 ± 1
C=C1C=C(OC)OBC1C>>C=C1[C@@H](C)C(=O)OB[C@H]1C  72 ± 2  -27 ± 1
C=COCF>>O=CCCF  79 ± 1  -12 ± 1
N#CC(Cl)/C=C\Cl>>N#C/C=C\C(Cl)Cl  55 ± 2  -4 ± 1